Calculated reactions (electronic energies, gas phase; relative to separate molecules)

# C=CCC(N)O.CNC1=C[C]S1
  C/N=C1\C=[C-][S+]1C(C)CC(N)O   barrier 1.34 ± 0.04 eV

# N=CC(=N)CC(=N)O
  N=CC(=N)CC(N)=O   barrier 1.57 ± 0.02 eV
  C=C(N)C=N.N#CO   barrier 1.87 ± 0.02 eV
  N=C/C(N)=C\C(=N)O   barrier 2.67 ± 0.02 eV
  CC(=N)C=N.N=C=O   barrier 3.76 ± 0.03 eV

# C=C(O)P(C)Cl.S=C=C1CO1
  CP(Cl)C(=O)CS/C=C1\CO1   barrier 0.77 ± 0.04 eV
  CP(Cl)C1(O)CCOC#CS1   barrier 2.02 ± 0.03 eV

# C/N=C1\C=C[SiH2]C1Cl
  C/N=C1\C=C[SiH](Cl)C1   barrier 2.27 ± 0.03 eV
  C=NC1=C[SiH2]C=C1.Cl   barrier 2.73 ± 0.02 eV
  CNC1=CC=[SiH]C1Cl   barrier 2.74 ± 0.02 eV
  CNC1=C(Cl)[SiH2]C=C1   barrier 2.77 ± 0.03 eV
  C=[NH+][C-]1C=C[SiH2]C1Cl   barrier 2.93 ± 0.03 eV
  C/N=C1\C=C[SiH]=C1.Cl   barrier 3.04 ± 0.09 eV
  C=NC1=CC[SiH2]C1Cl   barrier 3.26 ± 0.02 eV